Calculated barriers for different R in [R]C=CCCl with hydroxide (hydrogen transfer between molecules) (gas phase, electronic energies; relative to the pair in contact; products in contact; lowest routes found; ±0.6 kcal/mol)

R = cyclobutyl: ClC/C=C/C1CCC1.[OH-] → Cl[CH-]/C=C/C1CCC1.O

barrier relative to R = H, reaction energy (kcal/mol)
- oxiranyl  3.1  -3.5
- difluoromethyl  4.0  -9.4
- 4-(trifluoromethyl)phenyl  2.8  -17.0
- silyl  2.3  -9.1
- tert-butyl  0.5  -2.3
- isopropyl  -0.2  -4.4
- cyclobutyl  1.1  -4.3
- trifluoromethyl  2.8  -11.4
- methoxy  8.2  9.8
- H  0.0  -3.2
(R = H: 2.8 kcal/mol)